Calculated reaction path (gas phase, electronic energies; from a machine-learned potential, ±0.7 kcal/mol)

C=CC(=O)OC(O)(Cl)SC → C=CC(=O)O.CSC(=O)Cl

17
reactant, positions in Å
C -1.0 0.6 2.4
C -0.6 1.6 1.7
C -0.1 1.5 0.3
O 0.2 2.5 -0.4
O -0.2 0.3 -0.2
C 0.4 0.0 -1.5
O -0.1 0.9 -2.5
Cl 2.2 0.1 -1.3
S -0.2 -1.6 -2.1
C 0.5 -2.6 -0.7
H -1.4 0.7 3.4
H -1.0 -0.4 1.9
H -0.6 2.6 2.1
H 0.1 1.8 -2.1
H 1.6 -2.6 -0.8
H 0.2 -3.6 -0.9
H 0.2 -2.3 0.2

17
transition state, 13.2 kcal/mol above the reactant
C -1.1 0.7 2.5
C -0.8 1.7 1.6
C -0.3 1.4 0.3
O -0.1 2.4 -0.5
O -0.1 0.2 -0.1
C 0.5 0.0 -1.6
O 0.1 1.0 -2.3
Cl 2.3 -0.0 -1.2
S -0.1 -1.6 -2.1
C 0.6 -2.7 -0.9
H -1.4 1.0 3.5
H -0.9 -0.3 2.2
H -0.9 2.8 1.9
H 0.1 1.9 -1.5
H 1.7 -2.8 -1.1
H 0.2 -3.7 -1.1
H 0.4 -2.4 0.1

17
product, -11.8 kcal/mol relative to the reactant
C -1.2 1.1 3.0
C -1.0 1.9 2.0
C -0.6 1.4 0.7
O -0.5 2.3 -0.2
O -0.4 0.2 0.4
C 0.8 -0.2 -2.2
O 0.4 0.9 -2.6
Cl 2.4 -0.2 -1.3
S 0.0 -1.7 -2.5
C 0.9 -2.9 -1.5
H -1.5 1.4 4.0
H -1.0 0.0 2.9
H -1.2 3.0 2.0
H -0.2 2.0 -1.1
H 1.9 -3.0 -1.9
H 0.4 -3.8 -1.6
H 0.9 -2.6 -0.5

Changing bonds at start, saddle and product (Å; atoms numbered as listed): O5–C6 1.43, 1.68, 2.91; O7–H14 0.97, 1.26, 1.94; O4–H14 1.89, 1.14, 0.97